Calculated reactions (electronic energies, gas phase; relative to separate molecules; machine-learned potential, ±4 kJ/mol)

C1P2OC2[C:2]1=[S:1].ClC1C[NH:4]C=[CH:3]1>>Cl[C@@H]1C[N:4]=C[C@H:3]1[S:1][C@@H:2]1CP2O[C@H]21
broken N4–H5; formed S1–C3, C2–H5
barrier 96 kJ/mol, energy change -88 kJ/mol

C1P2OC2[C:2]1=[S:1].Cl[CH:3]1C=[CH:4]NC1>>Cl[C:3]1=C[C@H:4]([S:1][C@H:2]2CP3O[C@H]32)NC1
broken C3–H5; formed S1–C4, C2–H5
barrier 113 kJ/mol, energy change -60 kJ/mol

C1[C:2](=[S:1])[CH:4]2O[P:3]12.ClC1CN[CH:6]=[CH:5]1>>ClC1CN[CH:6]([S:1][C:2]23C[P:3]24=[C:4]3O4)[CH2:5]1
broken C4–H7; formed S1–C6, C2–P3, H7–C5
barrier 181 kJ/mol, energy change 93 kJ/mol